Easiest reactions found, calculated (gas phase, electronic energies; from a machine-learned potential, ±0.4 kcal/mol)

From N=C(O)C(=O)S

| product | barrier (kcal/mol) | reaction energy (kcal/mol) |
|---|---|---|
| [NH2+]=C(O)C(=O)[S-] | 18.7 | 16.0 |
| N=C(O)C(O)=S | 33.5 | 3.5 |
| NC(=O)C(=O)S | 36.5 | -15.3 |
| N=C1OC1(O)S | 47.6 | 40.5 |